Calculated reaction path (gas phase, no zero-point energy; ±2 kJ/mol)

C1=C[C@@H]2C[C@H]1CSO2 → O=S1CC2CC=CC21 ([2,3] sigmatropic shift)

Start (Å)
C 0.835 1.020 -0.624
C 0.833 -0.046 -1.431
C -0.247 -1.001 -0.986
C -1.223 -0.062 -0.285
C -0.244 0.879 0.431
C 0.298 0.139 1.668
S 1.222 -1.338 1.184
O 0.237 -1.962 -0.005
H 1.556 1.826 -0.644
H 1.551 -0.263 -2.207
H -0.679 -1.620 -1.766
H -1.810 0.486 -1.022
H -1.890 -0.599 0.389
H -0.690 1.825 0.736
H -0.529 -0.119 2.331
H 1.020 0.738 2.226

Saddle point (Å), 82 kJ/mol above the start
C 0.986 0.791 -0.488
C 0.774 -0.070 -1.543
C -0.383 -0.798 -1.290
C -1.260 -0.041 -0.334
C -0.247 0.860 0.412
C 0.218 0.230 1.717
S 1.328 -1.082 1.122
O 0.381 -1.968 0.303
H 1.833 1.451 -0.372
H 1.515 -0.330 -2.284
H -0.747 -1.611 -1.898
H -1.988 0.556 -0.888
H -1.806 -0.699 0.341
H -0.625 1.872 0.557
H -0.578 -0.174 2.344
H 0.839 0.915 2.297

Product (Å), 26 kJ/mol from the start
C 1.104 0.405 -0.297
C 0.730 -0.276 -1.555
C -0.588 -0.494 -1.594
C -1.298 0.009 -0.366
C -0.217 0.823 0.383
C 0.147 0.308 1.779
S 1.486 -0.783 1.142
O 0.881 -2.099 0.828
H 1.899 1.148 -0.344
H 1.442 -0.597 -2.300
H -1.101 -1.005 -2.395
H -2.174 0.611 -0.607
H -1.636 -0.837 0.235
H -0.427 1.890 0.338
H -0.600 -0.265 2.322
H 0.593 1.066 2.424

Bond lengths, start to saddle to product (Å; atoms in order): C3–O8 1.46, 2.12, 3.26; C1–S7 3.00, 2.49, 1.90